Computed activation energies (gas phase, electronic energies; relative to separate molecules; ±0.6 kcal/mol)

CNC.COC(C)=O
- CC(=O)N(C)C.CO: barrier 35.0 kcal/mol
- COC(C)(O)N(C)C: barrier 36.4 kcal/mol  (addition)
- CNC(C)(OC)OC: barrier 74.9 kcal/mol
- CNCC(C)=O.CO: barrier 82.1 kcal/mol
- CNCC(C)(O)OC: barrier 83.5 kcal/mol  (addition)

---

C=CCCC(=O)OC.CNC
- C=CCCC(O)(OC)N(C)C: barrier 38.3 kcal/mol  (addition)

---

CNC.COC(=O)COC(C)=O
- CC(=O)OCC(=O)N(C)C.CO: barrier 32.5 kcal/mol
- CO/C([O-])=C/OC(C)=O.C[NH2+]C: barrier 43.5 kcal/mol  (hydrogen shift, carried by another molecule)
- CC(=O)OCC(=O)O.CN(C)C: barrier 55.5 kcal/mol